[4+2] cycloaddition: 10 computed examples (gas phase, electronic energies; relative to separate molecules; from a machine-learned potential, ±4 kJ/mol)

barrier, reaction energy in kJ/mol
- CC#CC=C=N.O=C1N=NC1O → CC1=C=CC(=N)N2C(=O)C(O)N12: 50, -120
- C/C(Br)=C1/NP1.C/C=C/C(=O)O → C[C@H]1C=C(O)O[C@](C)(Br)[C@]12NP2: 132, -71
- C=C(O)/C=C/C.C=C1O/C1=C/S → C=C1O[C@@]12[C@@H](C)C=C(O)C[C@H]2S: 94, -228
- C=C(O)/C=C/C.C=C1O/C1=C/S → C=C1O[C@]12[C@@H](C)C=C(O)C[C@@H]2S: 96, -231
- OC#CC=S.OCCN=C=S → OCC/N=C1\SC=C=C(O)S1: 86, -69
- C=C1PC1O.C=Cc1cc(=O)so1 → O=C1SOC2=CC[C@]3(C[C@@H]12)P[C@H]3O: 95, -185
- C=C1PC1O.C=Cc1cc(=O)so1 → O=C1SOC2=CC[C@]3(C[C@H]12)P[C@H]3O: 90, -181
- N=C(F)C1=CC1.O=C[SiH2]Cl → FC1=C2C[C@H]2O[C@@H]([SiH2]Cl)N1: 57, -90
- C/C=C/C#CS.C=NN1C=C1 → C=NN1[C@H]2[C@H](C)C=C=C(S)[C@H]21: 63, -233
- CC=C=C(C)O.Nc1ccc[nH]1 → C/C=C1/[C@H]2C=C[C@](N)(N2)[C@]1(C)O: 96, -88